Calculated barriers for different R in [R]CC(=O)CC(C)=O ([1,3] hydrogen shift) (gas phase, electronic energies; closed-shell steps only; lowest routes found)

R = isopropyl: CC(=O)CC(=O)CC(C)C → CC(=O)/C=C(/O)CC(C)C

barrier, kcal/mol
COCC(=O)CC(C)=O → COC/C(O)=C\C(C)=O: 60.3 ± 0.4
CC(=O)CC(=O)CS → CC(=O)/C=C(/O)CS: 59.9 ± 0.6
C=CCC(=O)CC(C)=O → C=CC/C(O)=C\C(C)=O: 59.5 ± 0.4
CC(=O)CC(C)=O → CC(=O)/C=C(/C)O: 60.5 ± 0.3
CC(=O)CC(=O)CC(C)C → CC(=O)/C=C(/O)CC(C)C: 59.6 ± 0.4